Isomers, calculated energies in kcal/mol (electronic energies, gas phase; best shapes found; from a machine-learned potential, ±0.6 kcal/mol)

CC(=O)/P=C(\C)N  0.0
CC(=N)PC(C)=O  3.8
CC(=N)/P=C(\C)O  12.1
C=C(O)PC(C)=N  14.5
C=C1NC(C)(O)P1  17.4
C=C([O-])PC(C)=[NH2+]  34.3

CC1OCC(=N)O1  0.0
CC(O)OCC#N  5.8
C=COCC(=N)O  12.5
C=COC(=N)CO  17.2
COC(C)OC#N  19.5
CC(=O)OC[C]N  26.6

C[C@@H]1CS[C@@](C)(N)[C@H]1C  0.0
C[C@H]1[C@H](C)CSC[C@H]1N  2.3
C[C@H]1[C@H](C)CSC[C@@H]1N  3.2
CC(=N)[C@@H](C)[C@H](C)CS  14.4
C=C(N)[C@@H](C)[C@H](C)CS  17.9
CSC[C@@H](C)[C@H](C)[C]N  54.0
[CH-]=C([NH3+])[C@@H](C)[C@H](C)CS  87.0

C/N=C(Cl)/C(C)=C\N  0.0
CN/C=C(/C)C(=N)Cl  0.7
C/N=C(Cl)/C(C)=C/N  4.6
C/N=C(\Cl)C(C)C=N  7.1
CN/C(Cl)=C(/C)C=N  7.3
CNC1(Cl)NC=C1C  28.7